Isomers by computed energy, kcal/mol (gas phase, no zero-point energy; best shapes found; ±0.5 kcal/mol)

| isomer | energy |
|---|---|
| CCN1CCCN=C1C | 0 |
| C=C1NCCCN1CC | 12 |
| C/C=N/CC/C=N/CC | 18 |

| isomer | energy |
|---|---|
| C=C(/C=C(/C)CO)C(N)O | 0 |
| C=C(C)/C=C(\CO)C(N)O | 0 |
| CC(C)=C[C@@]1([C@H](N)O)CO1 | 7 |

| isomer | energy |
|---|---|
| CCC(C#N)CBr | 0 |
| CCC(=C=N)CBr | 25 |
| BrCC1[C]NCC1 | 38 |
| C[C@@H]1C(=N)[C@@H]1CBr | 38 |

| isomer | energy |
|---|---|
| CC12CCN=C1PC2 | 0 |
| C/C=N/C1=C(C)CP1 | 2 |
| C=CNC1=PCC1C | 2 |
| C=CNC1=C(C)CP1 | 8 |
| C=CNC(=P)C(=C)C | 9 |
| C=CN=C=C(C)CP | 23 |

| isomer | energy |
|---|---|
| C=C/C=N/C | 0 |
| C=N/C=C\C | 1 |
| CC=C=NC | 9 |
| [CH2-][N+]#CCC | 29 |

| isomer | energy |
|---|---|
| C=C[C@@H](C=O)[C@H](C)C=C | 0 |
| C=C1/C(=C/O)[C@@H](C)[C@@H]1C | 4 |
| C=C1/C(=C\O)[C@@H](C)[C@H]1C | 4 |
| C=C=C1CO[C@@H](C)[C@@H]1C | 5 |
| C=C=C1COCCC1C | 6 |
| C=C=C1CO[C@@H](C)[C@H]1C | 6 |
| C=C=C(CO)C(C)C=C | 19 |

| isomer | energy |
|---|---|
| CC1=CCC(C)S1 | 0 |
| C/C=C/CC(C)=S | 18 |
| CC/C=C\C(C)=S | 18 |
| C/C=C\CC(C)=S | 19 |
| C=CCCC(C)=S | 21 |
| C=CC/C=C(/C)S | 22 |
| CC(=S)[C@@H]1C[C@@H]1C | 23 |
| CC1=C[CH-]C(C)[SH+]1 | 60 |

| isomer | energy |
|---|---|
| CC[C@@]1(O)C=CC[C@H](C)CO1 | 0 |
| C=CC[C@@]1(CC)OC[C@H](C)O1 | 6 |
| C=CCOC(O)(CC)CC=C | 19 |

| isomer | energy |
|---|---|
| Cc1ccc(S)n1S | 0 |
| CC1=C[C@@H]2S[C@@H]2N1S | 13 |
| C=C1C[C@@H]2S[C@@H]2N1S | 15 |
| C=C1C=CC(S)N1S | 16 |
| C=C1C=CC([S-])[NH+]1S | 46 |

| isomer | energy |
|---|---|
| C=CC#CC=C(Br)Br | 0 |
| BrC(Br)=C=C=C1CC1 | 28 |
| BrC(Br)=CC1=C2CC12 | 43 |